Loss of methanethiol: 6 computed examples (electronic energies, gas phase; products apart; closed-shell steps only; machine-learned potential, ±2 kJ/mol)

(barrier, reaction energy; kJ/mol)
- CSC(C)(F)CC=N → C=C(F)CC=N.CS: 299, 106
- C=C(O)C(C)(C#CN)SC → C=C(O)C(C)=C=C=N.CS: 232, 63
- CC/C(=C\O)CSC → C=C(C=O)CC.CS: 260, 53
- CSC1(C)CCC1 → C=C1CCC1.CS: 296, 112
- CSCC(C)CCN → C=C(C)CCN.CS: 293, 84
- CSCCCP → C=CCP.CS: 316, 94